Easiest reactions found, calculated (electronic energies, gas phase; closed-shell steps only; from a machine-learned potential)

Start: Cc1ccc(-c2ccn[nH]2)cc1
1. Cc1ccc(C(=N)C=C=N)cc1; energy change 26.1 ± 0.8 kcal/mol   barrier 91.0 ± 0.8 kcal/mol
Start: CC1(Br)C=C1F
1. CC1=CC1(F)Br; energy change -10.5 ± 0.4 kcal/mol   barrier 23.1 ± 0.5 kcal/mol
2. CC1=C(F)C1Br; energy change -3.0 ± 0.4 kcal/mol   barrier 23.7 ± 0.5 kcal/mol
3. C#CC(C)(F)Br; energy change -17.9 ± 0.4 kcal/mol   barrier 57.5 ± 0.5 kcal/mol